Ring opening: 15 computed examples (gas phase, no zero-point energy; closed-shell steps only)

(reaction energy, barrier; kcal/mol)
CC1(N)SC=C1C(=O)F | C/C(N)=C(\C=S)C(=O)F | -14.7 ± 0.6 | 3.9 ± 0.6
CC1=C2POCN12 | CC1=NCO[PH]#C1 | -0.4 ± 0.5 | 9.0 ± 0.5
CN1ONC=C1CN=O | C/N=C(/C=[NH+]\[O-])CN=O | -29.2 ± 0.6 | 13.7 ± 0.7
OC1=NN2CC=C2C1 | C=CC1=NN=C(O)C1 | -33.0 ± 0.6 | 18.1 ± 0.6
NC[C@H]1CC2=CN[C@@H]21 | N=CC1=CC(CN)C1 | -37.7 ± 0.6 | 22.4 ± 0.6
C=C(C)C/C(CCl)=C1/ONP1 | C=C(C)C/C(CCl)=C(/[O-])[PH]#[NH+] | -10.9 ± 0.8 | 23.9 ± 2.2
CNC1=C(N)CN1 | C=C(N)C(=N)NC | -32.6 ± 0.5 | 26.4 ± 0.5
C1=CC2(CN2)N1 | N=C/C=C1\CN1 | -13.8 ± 0.4 | 26.9 ± 0.5
CSC1C=C(C)C1 | C=C(C)/C=C/SC | -9.8 ± 0.5 | 30.0 ± 0.5
O=C(F)C1CC(CS)=N1 | C=C(CS)/N=C\C(=O)F | 3.6 ± 0.6 | 33.6 ± 0.6
CC[C@H]1N[C@]1([SiH2]F)C(=O)F | CC/C=[NH+]\C([SiH2]F)=C(\[O-])F | 3.1 ± 0.7 | 36.4 ± 0.7
C=C1[C@H](Cl)[C@@]2(C)N[C@@H]12 | C=C1[CH-][NH+]=C(C)C1Cl | -7.7 ± 0.6 | 36.4 ± 2.1
CN[C@H]1CN1[C@H](C)P | [CH2-]/[N+](=C\NC)C(C)P | 23.3 ± 0.6 | 47.7 ± 0.6
CC1(PCO)CO1 | [CH2-]/[O+]=C(/C)PCO | 45.2 ± 0.5 | 56.9 ± 2.1
C=C(C)[C@H]1S[C@@H]1CC | C=C(C)[CH-]/[S+]=C\CC | 35.1 ± 0.6 | 58.2 ± 0.6